Easiest reactions found, calculated (gas phase, electronic energies; reactants and products apart; closed-shell steps only)

O=C1N=CC2C=C12
1. O=C=C1C=CC=N1; Ea = 45 ± 2 kJ/mol, ΔE -232 ± 2 kJ/mol

C=C(S)C(O)(Cl)C(C)=O
1. C=C(S)C(=O)C(C)=O.Cl; Ea = 152 ± 3 kJ/mol, ΔE 44 ± 3 kJ/mol  (loss of hydrogen chloride)
2. C[C@]1(O)CC(=S)[C@]1(O)Cl; Ea = 159 ± 3 kJ/mol, ΔE 50 ± 3 kJ/mol
3. C[C@]1(O)CC(=S)[C@@]1(O)Cl; Ea = 188 ± 3 kJ/mol, ΔE 52 ± 3 kJ/mol
4. C=C1S[C@](C)(O)[C@]1(O)Cl; Ea = 202 ± 3 kJ/mol, ΔE 26 ± 3 kJ/mol
5. C/C(O)=C(\O)Cl.C=C=S; Ea = 208 ± 3 kJ/mol, ΔE 163 ± 3 kJ/mol
6. CC(=O)C(O)(Cl)C(C)=S; Ea = 250 ± 3 kJ/mol, ΔE -11 ± 3 kJ/mol  ([1,3] hydrogen shift)
7. C[C@]1(S)CC(=O)[C@]1(O)Cl; Ea = 252 ± 9 kJ/mol, ΔE 25 ± 3 kJ/mol
8. C/C(S)=C(\O)Cl.C=C=O; Ea = 291 ± 9 kJ/mol, ΔE 126 ± 3 kJ/mol  (loss of ketene)
9. C=C1SC1(O)Cl.CC=O; Ea = 305 ± 3 kJ/mol, ΔE 171 ± 3 kJ/mol  (loss of acetaldehyde)

C[C@H](O)[C@@H]1OCCS1
1. C/C(O)=C\OCCS; Ea = 293 ± 2 kJ/mol, ΔE 82 ± 2 kJ/mol
2. C[C@H]1SCCO[C@H]1O; Ea = 305 ± 2 kJ/mol, ΔE -27 ± 2 kJ/mol
3. C=CC1OCCS1.O; Ea = 306 ± 2 kJ/mol, ΔE 70 ± 2 kJ/mol  (loss of water)
4. C/C(O)=C/SCCO; Ea = 316 ± 2 kJ/mol, ΔE 18 ± 2 kJ/mol
5. C/C=C1\OCCS1.O; Ea = 323 ± 2 kJ/mol, ΔE 45 ± 2 kJ/mol  (loss of water)
6. C=CO[C@H](S)[C@H](C)O; Ea = 338 ± 9 kJ/mol, ΔE 69 ± 2 kJ/mol
7. C=CS[C@@H](O)[C@H](C)O; Ea = 340 ± 2 kJ/mol, ΔE 49 ± 2 kJ/mol

C/N=C1/C(C)=C(C)C1(C)C
1. CN=C=C(C)C(C)=C(C)C; Ea = 168 ± 3 kJ/mol, ΔE 43 ± 3 kJ/mol  (ring opening)

CN(S)CCS.F[C@]12NC[C@H]1O2
1. CN(CCS)S[C@@]1(F)NC[C@H]1O; Ea = 48 ± 4 kJ/mol, ΔE -181 ± 4 kJ/mol
2. C[N+](S)(CCS)C1CNC1([O-])F; Ea = 160 ± 4 kJ/mol, ΔE -37 ± 4 kJ/mol

CC(C)N(O)C=N
1. C=CC.N/C=N\O; Ea = 250 ± 2 kJ/mol, ΔE 63 ± 2 kJ/mol  (loss of propene)
2. CC(C)=NC=N.O; Ea = 284 ± 2 kJ/mol, ΔE -89 ± 2 kJ/mol  (loss of water)